Calculated reactions, lowest barriers found (gas phase, electronic energies; relative to the pair in contact; products in contact; machine-learned potential, ±0.9 kcal/mol)

From C[N+](=O)[O-].O=P([O-])(O)OCCCl
- COP(=O)(O)OCCCl.O=N[O-]: ΔE = +20 kcal/mol   Ea = 37 kcal/mol  (substitution at carbon)